Loss of bromide: 4 computed examples (gas phase, no zero-point energy; products in contact; closed-shell steps only; ±3 kJ/mol)

barrier, reaction energy in kJ/mol
N[C@@H]1OC[C@H](O)[C@H]1CBr | C=CC(O)COC=[NH2+].[Br-] | 246 | +184
CC1(Br)CCN(N)C1 | CC1=CC[NH+](N)C1.[Br-] | 211 | +3
NC(CBr)P1CCSC1 | NC1C[S+]2CCP1C2.[Br-] | 219 | +44
NC(CBr)P1CCSC1 | [Br-].[NH2+]=CCP1CCSC1 | 162 | +17